Isomers by computed energy, kcal/mol (electronic energies, gas phase; best shapes found; machine-learned potential, ±0.6 kcal/mol)

isomer,energy
COCC1=NNC1=O,0.0
COCC(=C=O)N=N,3.8
COCC1=NN=C1O,27.0

isomer,energy
CC(=O)CC(N)/C=N\C(C)=O,0.0
CC(=O)C[C@@H]1N[C@H]1NC(C)=O,3.7
CC(=O)N[C@H]1[C@@H]2C[C@@](C)(O)N21,21.7

isomer,energy
C=C1OCC1(C)Cl,0.0
C#CC(C)(O)CCl,6.7
C#CC(C)(Cl)CO,8.2
CC(=C=CCl)CO,9.2
CC1(CO)C=C1Cl,29.3

isomer,energy
CC(=S)CC(O)C#CCl,0.0
C/C(S)=C/C(O)C#CCl,3.6
C[C@@H](S)[C@H]1O[C@H]1C#CCl,14.3